Computed reactions and their energies (gas phase, electronic energies; products apart; from a machine-learned potential, ±0.7 kcal/mol)

# C[C@@H]1C[C@@](C)(Cl)P1CCCl

| product | reaction energy (kcal/mol) |
|---|---|
| C=C(Cl)CC(C)PCCCl | 9 |
| C=CCC(C)(Cl)PCCCl | 11 |
| C/C(Cl)=P/CCCl.C=CC | 30 |